Computed reactions and barriers (electronic energies, gas phase; reactants and products apart; closed-shell steps only)

C=C1C[CH:1]=C=[N:2][C:3]1=N → C=C1C[CH:1](C#[N:2])[C:3]1=N ([1,3] shift of a group): broken N2–C3; formed C1–C3; barrier 147 ± 9 kJ/mol, ΔE -140 ± 2 kJ/mol

C=C1[CH2:1]C=[C:2]=N[C:3]1=[NH:4] → C=C1[CH:1]=C[C:2]2=N[C:3]12[NH2:4] (rearrangement): broken C1–H5; formed C2–C3, N4–H5; barrier 327 ± 3 kJ/mol, ΔE 58 ± 2 kJ/mol

C=[C:1]1CC=C=N[C:2]1=[NH:3] → C=[CH:1]CC=C=N[C:2]#[N:3] (rearrangement): broken C1–C2, N3–H4; formed C1–H4; barrier 381 ± 3 kJ/mol, ΔE -61 ± 2 kJ/mol

---

C1=C(C([NH2:3])=[S:4])C1.N#C[C:1](SN1NO1)=[O:2] → N#C[C:1](SN1NO1)([OH:2])[S:4]C(C1=CC1)=[NH:3] (addition): broken N3–H5; formed C1–S4, O2–H5; barrier 38 ± 4 kJ/mol, ΔE 0 ± 4 kJ/mol

NC(=S)[C:3]1=C[CH2:4]1.O=C(SN1NO1)[C:2]#[N:1] → NC(=S)[C:3]1([C:2](C(=O)SN2NO2)=[NH:1])C=[CH:4]1 (addition): broken C4–H5; formed N1–H5, C2–C3; barrier 87 ± 4 kJ/mol, ΔE -89 ± 4 kJ/mol

C(C(SN1NO1)=[O:2])#[N:1].NC(=S)[C:3]1=[CH:4]C1 → NC(=S)[C@@:3]12C[C@@H:4]1[O:2]C(SN1NO1)=C=[N:1]2 ([4+2] cycloaddition): formed N1–C3, O2–C4; barrier 166 ± 4 kJ/mol, ΔE 35 ± 4 kJ/mol

---

C[C@:1]1([NH2:2])C[C@@H:3]1/N=C\ON → C[C:1](C[CH2:3]/N=C\ON)=[NH:2] (rearrangement): broken C1–C3, N2–H4; formed C3–H4; barrier 241 ± 3 kJ/mol, ΔE -47 ± 3 kJ/mol

---

S=C=C1CC[C@@H:1]2[O:2][CH2:3][C@H:4]12 → S=C=C(CC[CH:1]=[O:2])[CH:4]=[CH2:3] (rearrangement): broken C1–C4, O2–C3; barrier 262 ± 3 kJ/mol, ΔE -15 ± 3 kJ/mol

S=C=C1CC[C@@H:1]2[O:2][CH2:3][C@H:4]12 → S=C=C1CC[CH:1]=[CH:4]1.[O:2]=[CH2:3] (retro-[2+2] cycloaddition): broken C1–O2, C3–C4; barrier 265 ± 3 kJ/mol, ΔE 42 ± 3 kJ/mol

C(=[S:1])=[C:2]1CC[C@@H]2O[CH2:3][C@@H:4]21 → C([SH:1])#[C:2]CCC1O[CH:3]=[CH:4]1 (rearrangement): broken C2–C4, C3–H5; formed S1–H5; barrier 278 ± 3 kJ/mol, ΔE 150 ± 3 kJ/mol

S=[C:1]=[C:2]1CC[C@H:3]2[C@@H]1C[O:4]2 → S=[C:1]1[C@:2]23CC[C@H:3]2[C@@H]3C[O:4]1 (rearrangement): broken C3–O4; formed C1–O4, C2–C3; barrier 291 ± 3 kJ/mol, ΔE -23 ± 3 kJ/mol

S=C=C1C[CH2:1][C@@H:2]2OC[C@H:3]12 → S=C=C1C[CH:1]=[CH:2]OC[CH2:3]1 (rearrangement): broken C1–H4, C2–C3; formed C3–H4; barrier 390 ± 3 kJ/mol, ΔE -2 ± 3 kJ/mol

---

NOC(=O)[CH:1]1[CH2:2][O:3][CH2:4]1 → NOC(=O)[CH:1]=[CH2:4].[CH2:2]=[O:3] (retro-[2+2] cycloaddition): broken C1–C2, O3–C4; barrier 220 ± 2 kJ/mol, ΔE 35 ± 2 kJ/mol

NOC(=[O:1])[CH:2]1COC1 → NOC([OH:1])=[C:2]1COC1 ([1,3] hydrogen shift): broken C2–H3; formed O1–H3; barrier 327 ± 2 kJ/mol, ΔE 115 ± 2 kJ/mol

NOC(=O)[CH:1]1C[O:3][CH2:2]1 → NOC(=O)[C:1](C[OH:3])=[CH2:2] (rearrangement): broken C1–H4, C2–O3; formed O3–H4; barrier 329 ± 2 kJ/mol, ΔE -56 ± 2 kJ/mol

---

C/[CH:1]=[C:2]1\CCCC(=S)C1=[NH:3] → C[CH2:1][C:2]12CCCC(=S)C1=[N:3]2 (rearrangement): broken N3–H4; formed C1–H4, C2–N3; barrier 313 ± 9 kJ/mol, ΔE 136 ± 3 kJ/mol

S=C1CCC/C(=C\[CH3:1])C1=[NH:2] → S=C1CCCC(C=[CH2:1])=C1[NH2:2] ([1,5] hydrogen shift): broken C1–H3; formed N2–H3; barrier 323 ± 3 kJ/mol, ΔE -34 ± 3 kJ/mol

C/C=C1\CCC[C:1](=S)[C:2]1=[NH:3] → C/C=C(\CCC[CH:1]=S)[C:2]#[N:3] (rearrangement): broken C1–C2, N3–H4; formed C1–H4; barrier 407 ± 3 kJ/mol, ΔE 25 ± 3 kJ/mol